Calculated reactions (gas phase, no zero-point energy; closed-shell steps only; ±4 kJ/mol)

Reactant: Cc1ccc(CN(C=O)CF)cc1
Product: C=C1C=CC(C)=CC1O/C=N/CF
Barrier: 289 kJ/mol

Reactant: Cc1ccc(CN(C=O)CF)cc1
Product: C=C1C=CC(C)=CC1.O=C/N=C/F
Barrier: 338 kJ/mol

Reactant: Cc1ccc(CN(C=O)CF)cc1
Product: C=C1C=CC(C)=CC1.O=C/N=C\F
Barrier: 350 kJ/mol